Lowest calculated barriers found (gas phase, electronic energies; reactants and products apart)

# C=CC(SC#N)c1ccc(C#N)cc1

| product | reaction energy (kJ/mol) | barrier (kJ/mol) |
|---|---|---|
| C=C/C=C1\C=CC(C#N)=CC1N=C=S | 97 ± 4 | 152 ± 4 |
| C=C/C=C1/C=CC(C#N)=CC1N=C=S | 92 ± 4 | 154 ± 4 |


# O[C@@H](/C=C\[C@H]1CO1)c1ccccc1

| product | reaction energy (kJ/mol) | barrier (kJ/mol) |
|---|---|---|
| O=CC/C=C\C(O)c1ccccc1 | -99 ± 2 | 208 ± 9 |
| O=C/C=C\C1CO1.c1ccccc1 | 53 ± 2 | 365 ± 2 |


# C=C/N=C/Cl.SCC1=CCC1

| product | reaction energy (kJ/mol) | barrier (kJ/mol) |
|---|---|---|
| C=CN[C@@H](Cl)[C@@H]1CC=C1CS | -108 ± 3 | 129 ± 3 |